Calculated reactions, lowest barriers found (gas phase, no zero-point energy; reactants and products apart; machine-learned potential, ±0.03 eV)

# C=NCCF.CC(=O)O

| product | barrier (eV) | reaction energy (eV) | kind |
|---|---|---|---|
| CC(=O)OCNCCF | 0.44 | -0.70 | addition |
| CC(O)(O)C/N=C\CF | 2.07 | 0.09 | addition |
| CC(O)OC/N=C/CF | 2.27 | 0.49 | addition |
| C=C(O)ON(C)CCF | 2.85 | 1.96 | addition |


# C/N=C\C#N.F

| product | barrier (eV) | reaction energy (eV) | kind |
|---|---|---|---|
| CNC(F)C#N | 1.52 | -0.43 | addition |
| C/N=C\C(=N)F | 2.20 | -0.05 | addition |
| CF.N#CC=N | 3.52 | 0.46 |  |